Isomers by computed energy, kcal/mol (gas phase, electronic energies; best shapes found; ±0.6 kcal/mol)

C=CS/C(CC=N)=N\C < C=CSC(=C)N(C)C=N < CN(C=N)[C-]1CCC=[S+]1
0, 1, 20

CC(=O)C(C)(Cl)CS < CC(=O)CC(C)(S)Cl < C[C@]1(Cl)CS[C@]1(C)O < C=C(O)C(C)(Cl)CS < CC1(Cl)[CH-][SH+]C1(C)O
0, 2, 5, 13, 66